Computed reactions and barriers (gas phase, electronic energies; products apart; closed-shell steps only; from a machine-learned potential, ±0.6 kcal/mol)

C[C@@H](Br)[C@:1](CF)([Cl:2])[CH2:3]Br>>CC(Br)/[C:1](CF)=[CH:3]\Br.[ClH:2]
broken C1–Cl2, C3–H4; formed Cl2–H4
energy change 18.1 kcal/mol   barrier 61.9 kcal/mol

C[C@@H](Br)[C@@](Cl)([CH2:1]F)[CH2:2][Br:3]>>C[C@@H](Br)[C@@]1(Cl)[C@@H:1](F)[CH2:2]1.[BrH:3]
broken C1–H4, C2–Br3, C2–H5; formed C1–C2, C2–H4, Br3–H5
energy change 28.0 kcal/mol   barrier 88.6 kcal/mol

FC[C@@:3](Cl)(CBr)[C@H:2](Br)[CH3:1]>>Br[CH:2]=[CH2:1].FC[CH:3](Cl)CBr
broken C1–H4, C2–C3; formed C3–H4
energy change 28.1 kcal/mol   barrier 117.7 kcal/mol

CO[CH:1]1[CH2:2][P:3](OC)[NH:4]1>>CO[CH:1]=[CH2:2].CO[P:3]=[NH:4]
broken C1–N4, C2–P3
energy change 16.1 kcal/mol   barrier 45.5 kcal/mol

CO[CH:1]1[CH2:2][P:3](OC)[NH:4]1>>CO[CH:1]=[NH:4].CO[P:3]=[CH2:2]
broken C1–C2, P3–N4
energy change 24.8 kcal/mol   barrier 56.6 kcal/mol

CO[P:4]1N[CH:2]([O:1]C)[CH2:3]1>>CO[P:4]12=[CH:3][CH:2]1N2.C[OH:1]
broken O1–C2, C3–H5; formed O1–H5, C2–P4
energy change 25.5 kcal/mol   barrier 66.2 kcal/mol

C/[N:1]=C1/OP(N)[CH:3]([NH2:4])[O:2]1>>C[NH:1]C(OP(N)[CH:3]=[NH:4])=[O:2]
broken O2–C3, N4–H5; formed N1–H5
energy change -10.5 kcal/mol   barrier 25.6 kcal/mol

C/N=[C:1]1/OP(N)[CH:3]([NH2:4])[O:2]1>>C/N=[C:1](/OP(N)[CH:3]=[O:2])[NH2:4]
broken C1–O2, C3–N4; formed C1–N4
energy change 4.3 kcal/mol   barrier 54.5 kcal/mol

C/N=C1/OP(N)[CH:2]([NH2:3])[O:1]1>>C/N=C(/OP(N)[CH:2]=[NH:3])[OH:1]
broken O1–C2, N3–H4; formed O1–H4
energy change 11.9 kcal/mol   barrier 55.3 kcal/mol

C/N=C1\OC(N)[P:1]([NH2:2])[O:3]1>>C/N=C(\OC(N)[P:1]=[NH:2])[OH:3]
broken P1–O3, N2–H4; formed O3–H4
energy change 37.7 kcal/mol   barrier 59.2 kcal/mol